Calculated reactions (electronic energies, gas phase; relative to separate molecules; closed-shell steps only; machine-learned potential)

product, barrier (kcal/mol)

C=P.N#C/C=C/c1ccc(F)cc1
N#C[C@H]1C=C2C=CC(F)=C[C@H]2PC1	15.6 ± 0.9  ([4+2] cycloaddition)
Fc1ccc(C2C=C=NCP2)cc1	22.9 ± 0.9  ([4+2] cycloaddition)
Fc1ccc(C2C=C=NPC2)cc1	23.9 ± 0.9  ([4+2] cycloaddition)
C=PC1CC(F)=CC=C1/C=C/C#N	50.3 ± 1.0  (addition)

* * *

COC/C=C\C#N.NN
COCCC(C#N)NN	45.0 ± 0.6  (addition)

* * *

CC/C=C(\CC)C(N)O
CC/C=C(/C=O)CC.N	42.2 ± 0.6  (loss of ammonia)
CC/C=C(/C=N)CC.O	48.8 ± 0.6  (loss of water)

* * *

O=C(O)CC(CO)c1ccccc1
O=C1C[C@H](CO)[C@]2(C=CC=CC2)O1	67.6 ± 0.6
C=C(CC(=O)O)c1ccccc1.O	72.4 ± 0.5  (loss of water)
OC[C@H]1C[C@]2(O)O[C@H]3C=C[C@@H]2C1=C3	78.2 ± 0.6
CC(CO)c1ccccc1.O=C=O	79.5 ± 0.5  (loss of carbon dioxide)
O=C(O)C[C@H]1CO[C@H]2C=CC=C[C@H]12	88.8 ± 0.6

* * *

C[C@]12CO[C@H]1S2
CC1(C=O)CS1	42.0 ± 0.4
C=C(C)SC=O	45.5 ± 2.0
CC1=[S+][CH-]OC1	45.6 ± 2.0  (ring opening)
CC1OCC1=S	50.9 ± 0.5
CC1(C=S)CO1	52.3 ± 0.5
CC1=C(S)OC1	54.5 ± 2.0
C=C1COC1S	60.9 ± 0.5
CC1=COC1S	63.3 ± 0.4

* * *

C=CC#N.c1c[nH]cn1
N#C[C@H]1C[C@@H]2N=C[C@H]1N2	21.3 ± 0.7  ([4+2] cycloaddition)
C=CC1=N[C@H]2C=N[C@@H]1N2	39.5 ± 0.6  ([4+2] cycloaddition)
C=CC1=N[C@H]2N=C[C@@H]1N2	39.9 ± 0.6  ([4+2] cycloaddition)
C1=CC[C@H]2N=CN[C@H]2N=1	44.0 ± 0.6  ([4+2] cycloaddition)
C1=CC[C@H]2NC=N[C@H]2N=1	44.7 ± 0.7  ([4+2] cycloaddition)
C=CC(=N)C1C=NC=N1	46.0 ± 0.6  (addition)
N#CCCC1C=NC=N1	49.0 ± 0.6  (addition)
C=C=C=NC1NC=CN1	54.1 ± 0.6  (addition)
C=C=C=NC1CNC=N1	63.9 ± 0.7  (addition)

* * *

C=C(C(Cl)=C=O)P(C)OC
C=C1P(C)OCC1(Cl)C=O	54.8 ± 0.7
C=C1P(C)OC(=O)C1(C)Cl	56.9 ± 2.1
C=C1C(Cl)=C(O)CP1OC	69.3 ± 0.7

* * *

CCC(O)(NC)C(=N)S
CCC(O)([NH2+]C)C(=N)[S-]	6.9 ± 0.6  ([1,4] hydrogen shift)
CCC(=O)C(=N)S.CN	37.6 ± 0.6  (loss of methylamine)
CC/C(=N\C)C(=N)S.O	61.7 ± 0.6  (loss of water)
C=C.CN/C(O)=C(/N)S	64.4 ± 0.6  (loss of ethylene)
C/C=C(/NC)C(=N)S.O	71.0 ± 0.6  (loss of water)

* * *

BC.CC#C/C=C/C#N
CB/C(C)=C/C=C/C#N	-2.7 ± 0.7  (addition)
CBC(C#N)C=C=CC	29.0 ± 0.7  (addition)

* * *

CCCC(C)(C)N=S
C=CC.CC(C)=NS	36.1 ± 2.1  (loss of propene)
CCC/C(C)=[N+](\C)[S-]	49.8 ± 2.1  ([1,2] shift of a group)

* * *

OCC(c1ccccc1)c1ccncc1
C1=CC/C(=C\c2ccncc2)C=C1.C=O	60.1 ± 1.1  (loss of formaldehyde)
C=O.c1ccc(Cc2ccncc2)cc1	92.3 ± 1.1  (loss of formaldehyde)

* * *

C[C@@]1(Br)C[C@H](Cl)C1
Br.CC1=CC(Cl)C1	54.1 ± 0.5  (loss of hydrogen bromide)
Br.C=C1CC(Cl)C1	55.1 ± 0.5  (loss of hydrogen bromide)
CC1(Br)C=CC1.Cl	63.9 ± 0.5  (loss of hydrogen chloride)
C[C@]1(Br)C[C@H]1CCl	71.0 ± 2.1